Easiest reactions found, calculated (electronic energies, gas phase; reactants and products apart; closed-shell steps only)

reaction, barrier, reaction energy (kcal/mol)
C=C=C(/C=N/O)CNC >> C=C=C(/C=[NH+]/[O-])CNC  59 ± 1  8 ± 1
C=C=C(/C=N/O)CNC >> C=C=C(C#N)CNC.O  63 ± 1  -27 ± 1
CCC(C)/N=C(/N)CC=O >> CCC(C)NC(=N)CC=O  44 ± 1  -2 ± 1
CCC(C)/N=C(/N)CC=O >> C=C(N)/N=C(\C)CC.C=O  57 ± 1  32 ± 1
CCC(C)/N=C(/N)CC=O >> CC[C@@H](C)/N=C1\C[C@H](O)N1  60 ± 1  11 ± 1
CCC(C)/N=C(/N)CC=O >> C/C=N/C(N)CC=O.C=C  66 ± 1  36 ± 1
CCC(C)/N=C(/N)CC=O >> C.CC/C=N/C(N)=C\C=O  73 ± 1  17 ± 1
CCC(C)/N=C(/N)CC=O >> C/C=N\C(N)=C/C=O.CC  82 ± 1  20 ± 1
CC(O)NC(=S)CCN >> CC=O.N=C(S)CCN  33 ± 1  28 ± 1
CC(O)NC(=S)CCN >> C=C(S)NC(C)O.C=N  54 ± 1  44 ± 1
CC(O)NC(=S)CCN >> C/C=N/C(=S)CCN.O  56 ± 1  24 ± 1
CC(O)NC(=S)CCN >> CC=O.NCCC(N)=S  61 ± 1  14 ± 1
CC(O)NC(=S)CCN >> C=CNC(=S)CCN.O  72 ± 1  16 ± 1
C=C(F)N=C=O.CC(Cl)CC=N >> C/C(F)=N\C(=O)/N=C\CC(C)Cl  27 ± 1  -23 ± 1
C=C(F)N=C=O.CC(Cl)CC=N >> C[C@@H](Cl)/C=C\N[C@](C)(F)N=C=O  38 ± 1  -26 ± 1
C=C(F)N=C=O.CC(Cl)CC=N >> C[C@@H](Cl)C[C@@H]1NCC(F)=NC1=O  42 ± 1  -27 ± 1
C=C(F)N=C=O.CC(Cl)CC=N >> C/C(F)=N\C(=O)CC(Cl)CC=N  56 ± 1  -21 ± 1
C=C(F)N=C=O.CC(Cl)CC=N >> C/C(F)=N\C(=O)C(C)(Cl)CC=N  58 ± 1  -21 ± 1
C=C(F)N=C=O.CC(Cl)CC=N >> CC(/C=C(\F)N=C=O)CC=N.Cl  65 ± 1  -4 ± 1
CC1=NCC1C(=O)Br >> C=N/C(C)=C/C(=O)Br  32 ± 1  -4 ± 1
CC1=NCC1C(=O)Br >> C=N/C(C)=C\C(=O)Br  34 ± 1  -3 ± 1
CC1=NCC1C(=O)Br >> C=CC(=O)Br.CC#N  49 ± 1  -2 ± 1
CC1=NCC1C(=O)Br >> CC1=NCC1Br.[C-]#[O+]  73 ± 1  10 ± 1
CC1=NCC1C(=O)Br >> CC1=NC/C1=C(/O)Br  74 ± 1  18 ± 1
CC1=NCC1C(=O)Br >> C=C1NCC1C(=O)Br  78 ± 1  6 ± 1
C[BH2-]C(C#[O+])C(C)C >> BC(C(C)=O)C(C)C  21 ± 1  -15 ± 1
C[BH2-]C(C#[O+])C(C)C >> CBC(=O)CC(C)C  23 ± 1  -20 ± 1
C[BH2-]C(C#[O+])C(C)C >> CBC(=C=O)C(C)C.[H][H]  26 ± 1  -4 ± 1
C[BH2-]C(C#[O+])C(C)C >> BC(=C=O)C(C)C.C  31 ± 1  -9 ± 1
C[BH2-]C(C#[O+])C(C)C >> CB[C@@H]1C(=O)C[C@H]1C.[H][H]  56 ± 1  10 ± 1
C[C@@]1(O[SiH3])CCC=N[Si@@]1(C)Br >> C=C1CCC=N[Si]1(C)Br.O[SiH3]  57 ± 1  14 ± 1
C[C@@]1(O[SiH3])CCC=N[Si@@]1(C)Br >> C[C@@]12C[C@@H](C=N[Si@@]1(C)Br)[SiH2]O2.[H][H]  69 ± 1  10 ± 1
C[C@@]1(O[SiH3])CCC=N[Si@@]1(C)Br >> C=C/C=N\[Si@@](C)(Br)[C@H](C)O[SiH3]  100 ± 1  19 ± 1
C[C@@]1(O[SiH3])CCC=N[Si@@]1(C)Br >> C[C@@]1([SiH2]O)CCC=N[Si@@]1(C)Br  108 ± 2  -21 ± 1
CC[C@@H](C)[C@H](F)[C@H](Cl)CP >> CCC(C)/C(F)=C/CP.Cl  60 ± 1  15 ± 1
CC[C@@H](C)[C@H](F)[C@H](Cl)CP >> CC/C(C)=C\C(Cl)CP.F  60 ± 1  13 ± 1
CC[C@@H](C)[C@H](F)[C@H](Cl)CP >> CCC(C)/C=C(\Cl)CP.F  66 ± 1  12 ± 1